Computed barriers for different R in [R]C1CO1 with chloride (gas phase, electronic energies; relative to the pair in contact; products in contact; closed-shell steps only; lowest routes found; from a machine-learned potential, ±1.8 kJ/mol)

R = methyl: CC1CO1.[Cl-] → C=CC.[O-]Cl

| R | barrier (kJ/mol) | reaction energy (kJ/mol) |
|---|---|---|
| chloromethyl | 285 | 238 |
| H | 295 | 234 |
| aminomethyl | 296 | 217 |
| isopropenyl | 304 | 227 |
| methyl | 304 | 236 |